Easiest reactions found, calculated (electronic energies, gas phase; relative to separate molecules; from a machine-learned potential, ±0.04 eV)

C=CN(C)C.COC(=O)CCN

| product | reaction energy (eV) | barrier (eV) |
|---|---|---|
| CO/C(=C/CN)OC(C)N(C)C | 0.52 | 1.62 |
| C=C(N(C)C)C(O)(CCN)OC | 0.29 | 3.55 |